Loss of methane, calculated (gas phase, no zero-point energy; closed-shell steps only)

barrier in kJ/mol
B[C@H](P)[C@H]1CN(O)[C@@]1(C)O | B[C@H](P)[C@H]1C[N+]([O-])=C1O.C | 269 ± 3
CCCO/C(=N/C)OC | C.C=NC(=O)OCCC | 298 ± 3
CC(=O)[SH+]CB(O)O | C.O=C=[S+]CB(O)O | 316 ± 2
CC1(C)C=NCNC1 | C.CC1=CN=CNC1 | 336 ± 2
CC(C)=C=C(O)C(C)(O)O | C.CC(C)=C=C(O)C(=O)O | 366 ± 2
CCCC(C)(C)NO | C.CCC/C(C)=N\O | 367 ± 9
C[C@H](O)O[C@H](CNN)SS | C.NNCC(OC=O)SS | 371 ± 3
CCOCSC(C)(O)CC | C.CCOCSC(=O)CC | 371 ± 3
CC(=N)C1=COCOC1C | C.CC1OCOC=C1C#N | 429 ± 3
CCCB(C)N=C(C)C | C.C=C=NB(C)CCC | 432 ± 3